Computed reactions and their energies (gas phase, electronic energies; reactants and products apart; closed-shell steps only; ±3 kJ/mol)

reactant: C=C(Cl)/[CH:3]=C/[OH:4].CC(BN=[CH2:1])=[O:2]
product: C=C(Cl)[CH:3](C=[O:4])[CH2:1]/N=[BH-]\C(C)=[OH+:2]
bonds: broken O4–H5; formed C1–C3, O2–H5
reaction energy: +60 kJ/mol

reactant: C=C(Cl)/C=C/[OH:3].CC(=O)B[N:2]=[CH2:1]
product: C=C(Cl)/C=C/[O:3][CH2:1][NH:2]BC(C)=O
bonds: broken O3–H4; formed C1–O3, N2–H4
reaction energy: -112 kJ/mol

reactant: C=NBC([CH3:1])=[O:2].O/C=C/[C:4](Cl)=[CH2:3]
product: C=NBC(=[CH2:1])[O:2][CH2:3][CH:4](Cl)/C=C/O
bonds: broken C1–H5; formed O2–C3, H5–C4
reaction energy: -25 kJ/mol

reactant: COC#[C:2][NH:1]C
product: CO[C]/[CH:2]=[N:1]\C
bonds: broken N1–H3; formed C2–H3
reaction energy: +52 kJ/mol

reactant: COCC1=C[C@@H:1](C)[C@@H:2]1F
product: COCC(/C=[CH:1]/C)=[CH:2]\F
bonds: broken C1–C2
reaction energy: -35 kJ/mol

reactant: C[C@H]1[C@H](F)C([CH2:3][O:2][CH3:1])=[CH:4]1
product: C[C@H]1[C@H](F)C(=[CH2:3])[CH2:4]1.[CH2:1]=[O:2]
bonds: broken C1–H5, O2–C3; formed C4–H5
reaction energy: +29 kJ/mol

reactant: COCC1=C[C@@H:1](C)[C@@H:2]1[F:3]
product: COCC1=C[C:1](C)=[CH:2]1.[FH:3]
bonds: broken C1–H4, C2–F3; formed F3–H4
reaction energy: +191 kJ/mol

reactant: FC1=CNC[NH:1]C1=[S:2]
product: FC1=CNC[N:1]=C1[SH:2]
bonds: broken N1–H3; formed S2–H3
reaction energy: +39 kJ/mol

reactant: FC1=C[NH:1]C[NH:2]C1=S
product: FC1=C([S-])[NH2+:2]C[N:1]=C1
bonds: broken N1–H3; formed N2–H3
reaction energy: +102 kJ/mol

reactant: FC1=C[NH:1][CH2:2][NH:3][C:4]1=S
product: FC(C=[NH:1])=[C:4]=S.[CH2:2]=[NH:3]
bonds: broken N1–C2, N3–C4
reaction energy: +245 kJ/mol

reactant: FC1=C[NH:1]C[NH:2]C1=S
product: FC1=C[NH2+:1]C[N:2]=C1[S-]
bonds: broken N2–H3; formed N1–H3
reaction energy: +184 kJ/mol